Computed reactions, easiest found (gas phase, no zero-point energy; products apart; closed-shell steps only; from a machine-learned potential)

NCCC1SCCS1
* C=CC1SCCS1.N, Ea = 67.8 ± 0.6 kcal/mol   ΔE = 15.4 ± 0.6 kcal/mol  (loss of ammonia)
* NC/C=C\SCCS, Ea = 69.5 ± 2.1 kcal/mol   ΔE = 19.1 ± 0.6 kcal/mol
* NCC/C=[S+]/CC[S-], Ea = 69.9 ± 2.1 kcal/mol   ΔE = 63.6 ± 2.1 kcal/mol  (ring opening)
* NC/C=C/SCCS, Ea = 71.4 ± 0.6 kcal/mol   ΔE = 18.8 ± 0.6 kcal/mol
* C1CS1.NCCC=S, Ea = 74.7 ± 2.1 kcal/mol   ΔE = 39.8 ± 0.6 kcal/mol
* NCC1CSCCS1, Ea = 91.8 ± 0.6 kcal/mol   ΔE = -0.8 ± 0.6 kcal/mol
* C=N.CC1SCCS1, Ea = 106.0 ± 0.6 kcal/mol   ΔE = 22.1 ± 0.6 kcal/mol

C=CC(Cl)(CC)CS
* C/C=C(/Cl)CC.C=S, Ea = 43.2 ± 0.6 kcal/mol   ΔE = 26.4 ± 0.6 kcal/mol
* C/C=C(\Cl)CC.C=S, Ea = 43.6 ± 0.6 kcal/mol   ΔE = 25.0 ± 0.6 kcal/mol
* C=C/C(=C/C)CS.Cl, Ea = 47.2 ± 0.6 kcal/mol   ΔE = 15.5 ± 0.6 kcal/mol  (loss of hydrogen chloride)
* CC[C@]1(Cl)CS[C@H]1C, Ea = 53.9 ± 2.1 kcal/mol   ΔE = -6.3 ± 0.6 kcal/mol
* CCC1(Cl)CCSC1, Ea = 55.3 ± 2.1 kcal/mol   ΔE = -19.7 ± 0.6 kcal/mol
* C/C=C(\Cl)CS.C=C, Ea = 60.9 ± 0.6 kcal/mol   ΔE = 25.3 ± 0.6 kcal/mol  (loss of ethylene)
* C=CC(C)(CS)CCl, Ea = 64.9 ± 0.6 kcal/mol   ΔE = 1.4 ± 0.6 kcal/mol

C[C@](O)(S)[C@@H](O)SC(Br)=C=O
* CC(=S)C(O)SC(Br)=C=O.O, Ea = 42.2 ± 0.8 kcal/mol   ΔE = 10.0 ± 0.8 kcal/mol  (loss of water)
* CC(O)(S)C=O.O=CC(=S)Br, Ea = 44.4 ± 0.8 kcal/mol   ΔE = 10.0 ± 0.8 kcal/mol